Calculated barriers (electronic energies, gas phase; relative to separate molecules; closed-shell steps only)

# CC(=O)/C=C/C(C)C.[SiH4]

| product | barrier (kcal/mol) | kind |
|---|---|---|
| C/C(O)=C/C([SiH3])C(C)C | 37.5 ± 0.7 | addition |
| CC(=O)C([SiH3])CC(C)C | 44.1 ± 0.7 | addition |
| CC(=O)CC([SiH3])C(C)C | 55.1 ± 0.7 | addition |
| CC(C)/C=C/C(C)(O)[SiH3] | 62.1 ± 2.1 | addition |
| CC(C)/C=C/C(=O)C[SiH3].[H][H] | 78.1 ± 0.7 |  |

* * *

# CC#CC(Br)=C=C=CN

| product | barrier (kcal/mol) | kind |
|---|---|---|
| C=C=C1C(Br)=C1/C=C\N | 51.6 ± 0.8 |  |
| CC#CC(Br)=C=CC=N | 52.4 ± 0.7 | [1,3] hydrogen shift |
| CC#CC(Br)C#CC=N | 53.5 ± 0.7 | [1,5] hydrogen shift |
| Br.C=C=C=C=C=C=CN | 56.2 ± 0.6 | loss of hydrogen bromide |
| C=C=C=C(Br)C=C=CN | 69.7 ± 0.7 | [1,5] hydrogen shift |

* * *

# CN1C=C2SC=C21

| product | barrier (kcal/mol) | kind |
|---|---|---|
| CN1C=C=C1C=S | 23.1 ± 2.1 | ring opening |
| C/N=C/C1=C=CS1 | 26.9 ± 0.7 | ring opening |

* * *

# CC(=O)/C=C/OC(C)=O

| product | barrier (kcal/mol) | kind |
|---|---|---|
| C=C=O.CC(=O)/C=C/O | 67.9 ± 0.4 | loss of ketene |
| C=C(O)/C=C/OC(C)=O | 69.6 ± 0.4 | [1,3] hydrogen shift |
| C=C(O)O/C=C/C(C)=O | 78.0 ± 0.4 | [1,3] hydrogen shift |

* * *

# C=C/C=C/OC.C=CC(=O)COC(C)=O

| product | barrier (kcal/mol) | kind |
|---|---|---|
| CO[C@@H]1C=CC[C@@H](C(=O)COC(C)=O)C1 | 22.9 ± 0.6 | [4+2] cycloaddition |

* * *

# CNC(CO)OC(C)=O

| product | barrier (kcal/mol) | kind |
|---|---|---|
| CC(=O)O.CN/C=C/O | 34.9 ± 0.6 | loss of acetic acid |
| C/N=C/CO.CC(=O)O | 36.0 ± 0.6 | loss of acetic acid |
| CN[C@@H]1CO[C@@](C)(O)O1 | 43.3 ± 0.6 |  |
| C=C=O.CNC(O)CO | 83.6 ± 0.6 | loss of ketene |
| C.CNC1COC(=O)O1 | 86.5 ± 0.6 | loss of methane |

* * *

# CC1=C=C(O)[C@@H](C)[C@@H](O)C1

| product | barrier (kcal/mol) | kind |
|---|---|---|
| CC1=CC(=O)[C@@H](C)[C@@H](O)C1 | 20.8 ± 0.4 | [1,3] hydrogen shift |
| C/C=C(/O)CC(C)=C=CO | 65.2 ± 0.4 |  |
| CC1=C=C(O)C(C)C=C1.O | 70.9 ± 0.4 | loss of water |
| CCC(O)CC(C)=C=C=O | 80.3 ± 0.4 |  |

* * *

# O=C=C1OCC1C=O

| product | barrier (kcal/mol) | kind |
|---|---|---|
| O=C1OCC2=C1OC2 | 50.2 ± 0.3 |  |
| O=C1OC=C2COC12 | 54.4 ± 0.5 |  |
| O=C=C1OC/C1=C\O | 70.1 ± 0.3 | [1,3] hydrogen shift |